Easiest reactions found, calculated (electronic energies, gas phase; reactants and products apart; closed-shell steps only; ±0.7 kcal/mol)

C=C(C)C(C)(CCl)C(C)C
- C=CC.CC(C)=C(C)CCl: ΔE 19.5 kcal/mol; barrier 60.6 kcal/mol
- C=C1CCC1(C)C(C)C.Cl: ΔE 18.4 kcal/mol; barrier 83.8 kcal/mol
- C=C(C)C(C)CCl.C=CC: ΔE 20.5 kcal/mol; barrier 96.1 kcal/mol


CC(=C=O)CBCl
- CC1=C(OBCl)C1: ΔE 10.2 kcal/mol; barrier 33.6 kcal/mol
- C=C(C)BCl.[C-]#[O+]: ΔE -3.6 kcal/mol; barrier 37.0 kcal/mol
- OC1=C(CBCl)C1: ΔE 39.4 kcal/mol; barrier 97.7 kcal/mol


N#C[C@@]12N[C@@H]1O2.ON/C=C\S
- N=C([C@@H](S)/C=N/O)[C@@]12N[C@@H]1O2: ΔE -24.0 kcal/mol; barrier 25.3 kcal/mol